Calculated start, saddle point and product (gas phase, electronic energies; ±3 kJ/mol)

C#C[C@H]1[C@H](C)CC[C@@H]1Cl → C#CC1=CCCC1C.Cl (loss of hydrogen chloride)

Start (Å)
C -1.93 -2.55 0.52
C -1.14 -1.64 0.58
C -0.20 -0.53 0.62
C 0.35 -0.13 -0.76
C 1.49 -1.03 -1.22
C 0.72 1.34 -0.57
C -0.49 1.88 0.20
C -0.82 0.77 1.21
Cl -0.09 1.13 2.81
H -2.61 -3.36 0.47
H 0.65 -0.81 1.25
H -0.47 -0.19 -1.48
H 1.16 -2.07 -1.29
H 2.32 -0.98 -0.51
H 1.86 -0.72 -2.20
H 1.62 1.41 0.05
H 0.90 1.86 -1.50
H -0.33 2.84 0.68
H -1.33 1.98 -0.48
H -1.88 0.67 1.40

Saddle point (Å), 217 kJ/mol above the start
C -3.24 -0.27 0.68
C -2.07 -0.01 0.51
C -0.68 0.25 0.29
C 0.14 -0.53 -0.74
C 0.19 -2.02 -0.47
C 1.50 0.18 -0.65
C 1.16 1.63 -0.29
C -0.09 1.52 0.49
Cl 0.92 0.87 2.75
H -4.26 -0.49 0.84
H -0.08 0.12 1.38
H -0.31 -0.35 -1.72
H -0.81 -2.45 -0.49
H 0.62 -2.21 0.51
H 0.79 -2.53 -1.22
H 2.08 0.09 -1.57
H 2.07 -0.26 0.17
H 0.87 2.18 -1.20
H 1.94 2.18 0.21
H -0.55 2.33 1.03

Product (Å), 40 kJ/mol from the start
C -3.20 -0.38 0.78
C -2.11 0.01 0.42
C -0.81 0.41 -0.01
C 0.07 -0.49 -0.86
C 0.12 -1.94 -0.41
C 1.43 0.23 -0.79
C 1.12 1.69 -0.42
C -0.23 1.60 0.22
Cl 1.20 0.04 3.10
H -4.16 -0.69 1.10
H 0.42 0.37 2.14
H -0.32 -0.45 -1.89
H -0.86 -2.41 -0.46
H 0.47 -2.00 0.62
H 0.81 -2.51 -1.04
H 2.00 0.14 -1.71
H 2.01 -0.22 0.02
H 1.06 2.33 -1.31
H 1.87 2.13 0.24
H -0.70 2.41 0.76

Bond lengths, start to saddle to product (Å; atoms in order): C3-H11 1.09, 1.25, 2.48; C8-Cl9 1.80, 2.57, 3.57; Cl9-H11 2.60, 1.86, 1.28